[4+2] cycloaddition, calculated (gas phase, electronic energies; relative to separate molecules; closed-shell steps only; ±4 kJ/mol)

reaction energy in kJ/mol
C1=CCC=C1.O=C1C=C(O)C(=O)N1>>O=C1NC(=O)[C@]2(O)[C@H]3C=C[C@H](C3)[C@H]12  -107
O=CC1=CC(=O)NC1=O.c1ccoc1>>O=C1NC(=O)[C@H]2C1=CO[C@H]1OC=C[C@H]12  -80
C=P.CS(=O)C1=CC(=O)NC1=O>>CS(=O)C12C=C(NC1=O)OPC2  78
COC(=O)C1=CC(=O)NC1=O.O=CO>>COC1=C2C(=O)NC(=O)[C@H]2O[C@H](O)O1  65
C=CC(=C)OC.CCC1=CC(=O)NC1=O>>CCC1=CC(=O)NC12CC=C(OC)CO2  -49
O=C1C=CC(=O)N1.c1c[nH]cn1>>O=C1NC(=O)[C@@H]2[C@H]1[C@H]1C=N[C@@H]2N1  -44
C=CC(=C)OC.CCC1=CC(=O)NC1=O>>C=C(OC)[C@H]1COC2=C[C@]1(CC)C(=O)N2  230
C=CC=C.N#CC1=CC(=O)NC1=O>>N#CC1=CC2(CC=CCO2)NC1=O  -62
C=CC(=C)OC.CN=C=N>>C/N=C1\CC(OC)=CCN1  -142
CS(=O)C1=CC(=O)NC1=O.c1ccoc1>>CS(=O)C1=C2NC(=O)C1C1OC=CC1O2  262
C=CC(=C)C.CC#CC1=CC(=O)NC1=O>>C=C[C@]1(C)CC(C)=C=C2C(=O)NC(=O)[C@H]21  -43
C=P.O=C1C=C(F)C(=O)N1>>O=C1NC2=C(F)C1PCO2  134
O=C1C=C([SiH3])C(=O)N1.c1ccoc1>>O=C1NC2=C([SiH3])[C@H]1[C@@H]1C=CO[C@@H]1O2  261
C1=CCC=C1.C=CCN=C=N>>N=C=NC[C@H]1C[C@@H]2C=C[C@H]1C2  -121
C=C/C=C/OC.CCC1=CC(=O)NC1=O>>CC[C@]12CC=C[C@@H](OC)[C@H]1C(=O)NC2=O  -155